Lowest calculated barriers found (electronic energies, gas phase; relative to separate molecules; machine-learned potential)

C#CCCCl.CB1CC(C)S1

| product | barrier (kcal/mol) | reaction energy (kcal/mol) |
|---|---|---|
| CB1C=C(CCCl)CC(C)S1 | 27 ± 1 | -58 ± 1 |
| C=C(CCCl)CB1CC(C)S1 | 79 ± 2 | -35 ± 1 |

NN1SCC2OC=C21

| product | barrier (kcal/mol) | reaction energy (kcal/mol) |
|---|---|---|
| NN1SCC=C1C=O | 18 ± 1 | -43 ± 1 |
| N/N=C1\[C@H]2CS[C@@H]1O2 | 21 ± 2 | -27 ± 1 |